Computed reactions, easiest found (electronic energies, gas phase; products apart)

C[C@]1(F)C(=O)[C@H]1F

| product | reaction energy (kJ/mol) | barrier (kJ/mol) |
|---|---|---|
| C/C(F)=C\F.[C-]#[O+] | -132 ± 2 | 137 ± 9 |
| CC(F)C(F)=C=O | -89 ± 2 | 230 ± 2 |

C=CCc1ccc(C=C)[nH]1

| product | reaction energy (kJ/mol) | barrier (kJ/mol) |
|---|---|---|
| C=CCC1=N/C(=C\C)C=C1 | 34 ± 3 | 224 ± 3 |
| C=CC1=N[C@]2(C=C1)C[C@@H]2C | 64 ± 3 | 232 ± 3 |

CC1(C(=C=O)C(N)=O)CS1

| product | reaction energy (kJ/mol) | barrier (kJ/mol) |
|---|---|---|
| C/C(C=S)=C(/C=O)C(N)=O | 16 ± 3 | 178 ± 3 |
| CC1(C(=C=O)C(=N)O)CS1 | 49 ± 3 | 190 ± 3 |
| CC1(C=C=O)CS1.N=C=O | 83 ± 3 | 257 ± 3 |
| CC1(C#CO)CS1.N=C=O | 214 ± 3 | 264 ± 3 |
| C=C1CS1.NC(O)=C=C=O | 230 ± 3 | 304 ± 3 |

C#CCc1ccc[nH]1

| product | reaction energy (kJ/mol) | barrier (kJ/mol) |
|---|---|---|
| C#CCC1=NCC=C1 | 54 ± 2 | 207 ± 2 |
| C#CCC1C=CC=N1 | 62 ± 2 | 211 ± 2 |
| C1=CC2C=CNC2=C1 | -10 ± 2 | 287 ± 2 |
| C#CC1C=CC(=C)N1 | 88 ± 2 | 375 ± 2 |

CN(C)C/C(C=O)=C/Br

| product | reaction energy (kJ/mol) | barrier (kJ/mol) |
|---|---|---|
| CN1COC=C(CBr)C1 | -44 ± 3 | 198 ± 3 |
| C=C(C=O)CBr.C=NC | 54 ± 3 | 217 ± 3 |
| CN(C)CC1=COC1Br | 103 ± 3 | 249 ± 3 |

C/C(=N\N)OCS

| product | reaction energy (kJ/mol) | barrier (kJ/mol) |
|---|---|---|
| C/C(=[NH+]\N)OC[S-] | 64 ± 2 | 67 ± 2 |
| C/C(O)=N\N.C=S | 75 ± 2 | 204 ± 2 |
| CC(=O)N(N)CS | -71 ± 2 | 214 ± 2 |
| CC1OCSN1N | 36 ± 2 | 255 ± 9 |

N#CC(=S)OC1OCO1

| product | reaction energy (kJ/mol) | barrier (kJ/mol) |
|---|---|---|
| N#CC(=O)SC1OCO1 | -6 ± 3 | 130 ± 3 |
| C=O.N#CC(=S)OC=O | -2 ± 3 | 166 ± 3 |
| N#CC(=S)OCOC=O | -113 ± 3 | 206 ± 3 |

O=C(O)Cc1ccc(C(F)F)[nH]1

| product | reaction energy (kJ/mol) | barrier (kJ/mol) |
|---|---|---|
| O=C(O)CC1C=CC(C(F)F)=N1 | 66 ± 4 | 217 ± 4 |
| OC1(O)CC2=CC=C(C(F)F)N21 | 175 ± 4 | 255 ± 4 |
| [O-]/C(O)=C\C1C=CC(C(F)F)=[NH+]1 | 306 ± 9 | 311 ± 4 |
| Cc1ccc(C(F)F)[nH]1.O=C=O | -21 ± 4 | 318 ± 4 |
| O.O=C=Cc1ccc(C(F)F)[nH]1 | 159 ± 4 | 320 ± 4 |

OCc1ccc(C2CO2)[nH]1

| product | reaction energy (kJ/mol) | barrier (kJ/mol) |
|---|---|---|
| O=CCc1ccc(CO)[nH]1 | -90 ± 3 | 202 ± 9 |
| OCC1=N[C@H]([C@H]2CO2)C=C1 | 58 ± 3 | 218 ± 3 |
| OCC12C=CC(=CCO1)N2 | 191 ± 3 | 263 ± 3 |
| CC(=O)c1ccc(CO)[nH]1 | -143 ± 3 | 282 ± 9 |
| O=C/C=C1\CC=C(CO)N1 | -37 ± 3 | 320 ± 9 |
| C=O.c1c[nH]c(C2CO2)c1 | 89 ± 3 | 321 ± 3 |
| OCC1C=C/C(=C2\CO2)N1 | 135 ± 3 | 406 ± 3 |

COCO/C(Cl)=C/[N+]1(C)[BH2-]C1

| product | reaction energy (kJ/mol) | barrier (kJ/mol) |
|---|---|---|
| CBN(C)/C=C(\Cl)OCOC | -170 ± 3 | 213 ± 9 |
| BN(C)C/C=C(\Cl)OCOC | -135 ± 3 | 319 ± 3 |
| COC[OH+]/C(Cl)=[C-]/[N+]1(C)[BH2-]C1 | 314 ± 3 | 337 ± 3 |
| C=O.CO/C(Cl)=C/[N+]1(C)[BH2-]C1 | 57 ± 3 | 353 ± 3 |

Oc1ccc(C(F)(F)F)[nH]1

| product | reaction energy (kJ/mol) | barrier (kJ/mol) |
|---|---|---|
| OC1=NC(C(F)(F)F)C=C1 | 8 ± 3 | 193 ± 3 |
| OC1C=CC(C(F)(F)F)=N1 | 79 ± 3 | 214 ± 3 |
| N/C(=C\C=C=O)C(F)(F)F | 93 ± 3 | 273 ± 3 |
| [OH2+]c1ccc(C(F)(F)F)[n-]1 | 252 ± 3 | 286 ± 3 |

CNBN=C=NCF

| product | reaction energy (kJ/mol) | barrier (kJ/mol) |
|---|---|---|
| C=N/C(F)=N/BNC | 28 ± 2 | 175 ± 2 |
| C=NC#N.CNBF | 6 ± 2 | 207 ± 2 |
| CNBN(C#N)CF | -29 ± 2 | 223 ± 2 |
| FCNC1=NBNC1 | -44 ± 2 | 338 ± 3 |
| CNBNC1=NC1F | 73 ± 2 | 414 ± 2 |